Lowest calculated barriers found (electronic energies, gas phase; products apart; closed-shell steps only; machine-learned potential)

reaction, barrier, reaction energy (eV)
B/C(=C\C(O)Cl)NO >> B/C(=C\C=O)NO.Cl  1.18 ± 0.03  +0.26 ± 0.02
B/C(=C\C(O)Cl)NO >> BC(/C=C/O)=N\O.Cl  1.26 ± 0.03  +0.40 ± 0.03
B/C(=C\C(O)Cl)NO >> B/C(CC(O)Cl)=[NH+]/[O-]  1.31 ± 0.03  -0.58 ± 0.03
B/C(=C\C(O)Cl)NO >> B/C(CC(O)Cl)=N\O  2.35 ± 0.02  -0.38 ± 0.02
C=NC(=S)[C@H](C)[C@@H](C)CC >> C=N/C(S)=C(\C)C(C)CC  2.87 ± 0.03  +0.23 ± 0.03
C=NC(=S)[C@H](C)[C@@H](C)CC >> CC[C@@H]1CS/C(=N\C)[C@@H]1C  2.88 ± 0.09  -0.87 ± 0.03
C=NC(=S)[C@H](C)[C@@H](C)CC >> C/C=C/C.C=NC(=S)CC  3.77 ± 0.03  +0.97 ± 0.03
CP(S)C1(F)CCC(Br)=N1 >> CP=S.FC1=NC(Br)CC1  1.46 ± 0.03  +0.77 ± 0.03
CP(S)C1(F)CCC(Br)=N1 >> CP(F)C1(S)CCC(Br)=N1  1.87 ± 0.03  -0.36 ± 0.03
CP(S)C1(F)CCC(Br)=N1 >> C=PS.FC1=NC(Br)CC1  2.33 ± 0.03  +1.15 ± 0.03
CP(S)C1(F)CCC(Br)=N1 >> CPS.FC1=NC(Br)=CC1  2.64 ± 0.03  +1.30 ± 0.03
CP(S)C1(F)CCC(Br)=N1 >> C=PC1(F)CCC(Br)=N1.S  3.16 ± 0.03  +1.86 ± 0.03
CC1(O)N=CC=C1N=O >> CC(=O)/N=C\C=C=NO  1.44 ± 0.03  +0.02 ± 0.03
CC1(O)N=CC=C1N=O >> CC1(N=O)C=CN=C1O  1.68 ± 0.03  -0.33 ± 0.03
CC1(O)N=CC=C1N=O >> Cn1ccc(N=O)c1O  1.93 ± 0.03  -0.98 ± 0.03
CC1(O)N=CC=C1N=O >> CC1=NC=CC1(O)N=O  2.01 ± 0.03  -0.04 ± 0.03
C[C@H]1C(=O)CN[C@]1(C)S >> C[C@H]1C(=O)C[NH2+][C@]1(C)[S-]  1.32 ± 0.03  +0.84 ± 0.03
C[C@H]1C(=O)CN[C@]1(C)S >> C=C(S)NC/C(O)=C/C  3.15 ± 0.03  +1.08 ± 0.03
C[C@H]1C(=O)CN[C@]1(C)S >> C=C(S)C(C)C(=O)CN  3.20 ± 0.03  +0.63 ± 0.03
C[C@H]1C(=O)CN[C@]1(C)S >> CC1=C(O)CNC1(C)S  3.45 ± 0.03  +0.34 ± 0.03
C[C@H]1C(=O)CN[C@]1(C)S >> C[C@@H]1[C@@](C)(S)N2C[C@]12O  3.70 ± 0.03  +1.76 ± 0.03
CC(=O)SC(=S)C(C)=O >> CC(=O)C(=S)OC(C)=S  1.30 ± 0.03  +0.52 ± 0.03
CC(=O)SC(=S)C(C)=O >> C=C=O.CC(=O)C(=S)S  1.77 ± 0.03  +1.17 ± 0.03
CC(=O)SC(=S)C(C)=O >> C=C1OC(C)(O)C(=S)S1  1.97 ± 0.03  +0.28 ± 0.03
CC(=O)SC(=S)C(C)=O >> CC(=O)S[C-]1[S+]2OC12C  2.07 ± 0.09  +1.10 ± 0.03
CC(=O)SC(=S)C(C)=O >> C=C1OC(C)(O)SC1=S  2.10 ± 0.03  +0.16 ± 0.03
CC(=O)SC(=S)C(C)=O >> CC12O[S+]3[C-](S1)C3(C)O2  2.20 ± 0.03  +2.10 ± 0.04
CC(=O)SC(=S)C(C)=O >> C=C(OC(C)=O)C(=S)S  2.30 ± 0.03  +0.20 ± 0.03
CC(=O)SC(=S)C(C)=O >> C=C(O)C(=S)SC(C)=O  3.06 ± 0.03  +0.37 ± 0.03
C=CC(=C=C[SiH2]Cl)C(=C)C >> C=CC1=C(C)C/C1=C/[SiH2]Cl  1.33 ± 0.03  -0.28 ± 0.03
C=CC(=C=C[SiH2]Cl)C(=C)C >> C=CC(C1=C[SiH]1Cl)=C(C)C  1.94 ± 0.03  +0.04 ± 0.03
C=CC(=C=C[SiH2]Cl)C(=C)C >> C=CC(C#C[SiH2]Cl)=C(C)C  3.05 ± 0.03  -0.39 ± 0.03
C/C(=C/C(C=N)=C/S)CN >> C/C(=C/C(C=S)=C/N)CN  1.27 ± 0.03  -0.44 ± 0.03
C/C(=C/C(C=N)=C/S)CN >> C/C(=C/C(C=N)=C/[S-])C[NH3+]  1.29 ± 0.03  +0.52 ± 0.03
C/C(=C/C(C=N)=C/S)CN >> CC1(C/C(C=N)=C/S)CN1  3.56 ± 0.03  +0.44 ± 0.03